Isomers, calculated energies in kcal/mol (gas phase, no zero-point energy; best shapes found; from a machine-learned potential, ±0.9 kcal/mol)

Sc1ccc(Cc2ccccc2)s1 < C1=C(Cc2ccccc2)S[C@@H]2S[C@H]12 < S=C=C/C=C(\S)Cc1ccccc1
0.0, 13.1, 33.2